[4+2] cycloaddition: 10 computed examples (gas phase, no zero-point energy; relative to separate molecules; closed-shell steps only; from a machine-learned potential, ±0.9 kcal/mol)

(reaction energy, barrier; kcal/mol)
C1=CCC=C1.N#CCC1=CC(=O)NC1=O | N#CC[C@@]12C(=O)NC(=O)[C@@H]1[C@H]1C=C[C@@H]2C1 | -32.3 | 12.7
C=CC(=C)C.N#CC1=CC(=O)NC1=O | CC1=CCC(C2=CC(=O)NC2=O)=NC1 | -29.5 | 27.7
C1=CCC=C1.CCN=C=N | CC/N=C1/N[C@@H]2C=C[C@H]1C2 | -16.6 | 30.2
C#CC(O)=S.C1=COC=CN=1 | OC1=C=C[C@@H]2N=C=CO[C@@H]2S1 | -10.9 | 35.1
C=C/C=C/OC.N=C=NCCCl | COC1C=CCN(CCCl)C1=N | -30.9 | 35.2
N=C=NCc1cccs1.c1ccoc1 | N=C=NC[C@@]12C=C[C@@H](S1)[C@@H]1OC=C[C@@H]12 | 5.6 | 35.2
C=P.O=C1C=C(C(F)F)C(=O)N1 | O=C1NC2=CC1(C(F)F)CPO2 | 18.6 | 40.0
C1=CCC=C1.O=C1C=C(Cl)C(=O)N1 | O=C1NC2=C[C@@]1(Cl)[C@H]1CC=C[C@H]1O2 | 47.7 | 54.9
C=CC(=C)C.O=C1C=C(Br)C(=O)N1 | C=C[C@@]1(C)C[C@@H]2C(=O)NC(=C2Br)O1 | 51.4 | 58.3
C=CC=C.O=C1C=C(C2CO2)C(=O)N1 | C=C[C@@H]1C[C@]2([C@H]3CO3)C=C(NC2=O)O1 | 50.9 | 60.1